Isomers, calculated energies in kcal/mol (gas phase, no zero-point energy; best shapes found; from a machine-learned potential)

| isomer | energy |
|---|---|
| CNC1=NC(Cl)=CNC1 | 0.0 |
| C/N=C1\CNC=C(Cl)N1 | 6.3 ± 0.6 |
| CNC1CN=CC(Cl)=N1 | 7.9 ± 0.6 |
| CNC1=CNCC(Cl)=N1 | 8.0 ± 0.6 |
| C/N=C1\CNCC(Cl)=N1 | 8.1 ± 0.6 |
| C=C(/N=C(/Cl)C=N)NC | 19.0 ± 0.6 |
| CN[C@@]12CN=C[C@]1(Cl)N2 | 24.3 ± 0.6 |

---

| isomer | energy |
|---|---|
| O=NC1(Cl)CN=CO1 | 0.0 |
| Cl[C@@]12C=N[C@@H](ON1)O2 | 3.4 ± 0.6 |
| O=CN1CC(Cl)=NO1 | 9.0 ± 0.6 |
| ON1[C@@H]2N=CO[C@@]21Cl | 9.8 ± 0.6 |
| O=C/N=C\C(Cl)N=O | 11.8 ± 0.6 |

---

| isomer | energy |
|---|---|
| C=NC(C)SBr | 0.0 |
| C=NC(C)(S)Br | 0.6 ± 0.4 |
| CN1SC1(C)Br | 14.5 ± 0.4 |

---

| isomer | energy |
|---|---|
| CSCOC(=O)Br | 0.0 |
| O=C(Br)CSCO | 2.2 ± 0.5 |
| OC1(Br)CSCO1 | 2.2 ± 0.5 |
| OCS/C=C(\O)Br | 18.2 ± 0.5 |

---

| isomer | energy |
|---|---|
| C=C(Br)CC(=C=O)CS | 0.0 |
| C=C(Br)CC(C#[O+])C[S-] | 36.6 ± 2.1 |
| C=C(Br)COC#CCS | 41.9 ± 0.6 |

---

| isomer | energy |
|---|---|
| C=C1OCC(C)=C1Br | 0.0 |
| C=C1C(C)=COC1Br | 0.8 ± 0.6 |
| CC1=C(Br)C=COC1 | 2.2 ± 0.6 |
| C=C/C(Br)=C(/C)C=O | 6.2 ± 0.6 |
| CC1=CO[C@@H]2C[C@]12Br | 14.7 ± 0.6 |
| C/C(C=O)=C1\CC1Br | 22.3 ± 0.6 |
| CC(C=O)C1(Br)C=C1 | 39.3 ± 0.6 |

---

| isomer | energy |
|---|---|
| C=C[C@@](C)(CO)[C@H](C)O | 0.0 |
| C[C@@H]1[C@@H](CO)[C@@]1(C)CO | 3.7 ± 0.4 |
| C[C@H](CCO)[C@]1(C)CO1 | 6.7 ± 0.4 |
| CC[C@@H](CO)[C@@]1(C)CO1 | 8.4 ± 0.4 |

---

| isomer | energy |
|---|---|
| BC1=CSCC1=C | 0.0 |
| B/C=C1/CSC1=C | 22.7 ± 0.5 |
| B/C=C(\C#C)CS | 39.5 ± 0.5 |
| BCC1(C#C)CS1 | 43.2 ± 0.5 |

---

| isomer | energy |
|---|---|
| CC1=C/C(=N/N)C1 | 0.0 |
| C=C(C)C=C=NN | 4.8 ± 0.5 |
| CC1C=C(N=N)C1 | 7.1 ± 0.5 |
| CC1=CC(NN)=C1 | 40.7 ± 0.5 |

---

| isomer | energy |
|---|---|
| CC1CC(F)=C(N=S)C1 | 0.0 |
| C/C=C/C(F)=C(\C)N=S | 11.7 ± 2.1 |
| C=C(N=S)[C@@]1(F)C[C@@H]1C | 28.8 ± 2.1 |
| C=C1N=[SH]C2C(C)C12F | 35.2 ± 2.1 |